Isomers by computed energy, kJ/mol (electronic energies, gas phase; best shapes found; ±2 kJ/mol)

isomer,energy
C/C(N)=C(/C)C(C)(C)N=C=O,0
C[C@H](N)[C@]1(C)C[C@@]1(C)N=C=O,34
C/C(C/C(C)=C(\C)N)=N/C=O,34
C=C(C/C(C)=N\C=O)C(C)N,56

---

isomer,energy
CC(N)C(=S)C(=O)F,0
C/C=N/C(S)C(=O)F,1
C[C@H]1N[C@]1(S)C(=O)F,38
C/C=[NH+]/C(S)=C(\[O-])F,42
C/C=[NH+]\C(S)=C(\[O-])F,67
C[C@H]1N[C@@]12S[C@@]2(O)F,151
C[C@H]1N2[C@]1(S)[C@@]2(O)F,162